Easiest reactions found, calculated (gas phase, no zero-point energy; reactants and products apart; closed-shell steps only; machine-learned potential)

Start: C[Si](C)(C)CF.NN
  CF.C[Si](C)(C)NN   ΔE -16.6 ± 0.6 kcal/mol, barrier 49.3 ± 0.6 kcal/mol
  C[Si](C)(C)CNN.F   ΔE -10.9 ± 0.6 kcal/mol, barrier 50.2 ± 0.6 kcal/mol
  C.C[Si](C)(CF)NN   ΔE -14.6 ± 0.6 kcal/mol, barrier 50.8 ± 0.6 kcal/mol

* * *

Start: C[C@]12C[C@H]1[C@]2(N)F
  CC1(C(=N)F)CC1   ΔE -26.4 ± 0.5 kcal/mol, barrier 42.0 ± 0.5 kcal/mol

* * *

Start: O[C@H]1OC[C@@H](CCl)O1
  O=COCC(O)CCl   ΔE -5.5 ± 0.6 kcal/mol, barrier 41.0 ± 0.6 kcal/mol
  O=COC(CO)CCl   ΔE -3.2 ± 0.6 kcal/mol, barrier 41.8 ± 0.6 kcal/mol
  O[C@@H]1OC[C@H](Cl)CO1   ΔE 0.1 ± 0.6 kcal/mol, barrier 62.3 ± 0.6 kcal/mol
  OC(O)OC/C=C\Cl   ΔE 12.1 ± 0.6 kcal/mol, barrier 74.6 ± 0.6 kcal/mol
  O=C1OCC(CCl)O1.[H][H]   ΔE 8.2 ± 0.6 kcal/mol, barrier 79.4 ± 0.6 kcal/mol

* * *

Start: OC[C@]12C[C@H]1C[C@@H]2S
  C[C@@H]1C[C@@]1(C=S)CO   ΔE -11.1 ± 0.6 kcal/mol, barrier 63.7 ± 0.6 kcal/mol
  C=CC/C(=C/S)CO   ΔE -9.0 ± 0.6 kcal/mol, barrier 64.5 ± 2.1 kcal/mol
  O/C=C1\CCCC1S   ΔE -30.8 ± 0.6 kcal/mol, barrier 65.2 ± 2.1 kcal/mol
  OC[C@@H]1C[C@H]1CC=S   ΔE -4.5 ± 0.6 kcal/mol, barrier 72.9 ± 0.6 kcal/mol

* * *

Start: BCC(C)=C=C.C[C@H]1P2C[C@]12O
  BCC(C)=C=C.CC1PCC1=O   ΔE -20.0 ± 0.9 kcal/mol, barrier 53.8 ± 0.8 kcal/mol

* * *

Start: F[C@H]1[SiH2][C@@H]2CCCN12
  [CH]N1CCCC1[SiH2]F   ΔE -20.5 ± 0.6 kcal/mol, barrier 20.8 ± 0.6 kcal/mol
  FC1N=CCCC[SiH2]1   ΔE -12.2 ± 0.6 kcal/mol, barrier 56.2 ± 2.1 kcal/mol
  FC1[SiH-]C2CCC[NH+]12   ΔE 32.3 ± 0.6 kcal/mol, barrier 62.1 ± 0.6 kcal/mol